Calculated start, saddle point and product (gas phase, electronic energies; machine-learned potential, ±0.7 kcal/mol)

C/C=C(\C)CC(=O)N(C)O → C=NC(=O)C/C(C)=C/C.O (loss of water)

Start (Å)
C -0.287 3.411 -1.225
C -0.650 1.999 -0.893
C -0.194 1.252 0.119
C 0.783 1.709 1.160
C -0.693 -0.156 0.278
C 0.366 -1.196 -0.034
O 1.520 -0.936 -0.306
N -0.074 -2.510 -0.064
C 0.890 -3.579 0.103
O -1.248 -2.749 0.679
H -1.173 4.047 -1.226
H 0.428 3.836 -0.526
H 0.147 3.468 -2.224
H -1.365 1.535 -1.567
H 1.668 1.075 1.141
H 0.339 1.629 2.154
H 1.097 2.739 1.016
H -1.554 -0.339 -0.366
H -1.036 -0.337 1.300
H 0.462 -4.501 -0.278
H 1.775 -3.317 -0.467
H 1.156 -3.705 1.154
H -1.887 -3.040 0.023

Saddle point (Å), 67.2 kcal/mol above the start
C -0.478 3.325 -1.376
C -0.712 1.916 -0.934
C -0.105 1.258 0.060
C 0.946 1.828 0.964
C -0.503 -0.166 0.343
C 0.534 -1.175 -0.080
O 1.696 -0.933 -0.305
N 0.061 -2.489 -0.378
C 0.828 -3.548 0.009
O -1.115 -2.769 1.182
H -1.397 3.909 -1.300
H 0.288 3.828 -0.792
H -0.172 3.349 -2.422
H -1.467 1.375 -1.496
H 1.868 1.254 0.876
H 0.620 1.763 2.004
H 1.167 2.869 0.745
H -1.438 -0.425 -0.153
H -0.673 -0.323 1.411
H 0.774 -4.411 -0.644
H 1.781 -3.327 0.479
H -0.086 -3.661 0.929
H -1.947 -3.115 0.828

Product (Å), -21.9 kcal/mol from the start
C -0.395 3.391 -0.933
C -0.628 1.951 -0.604
C 0.097 1.167 0.200
C 1.304 1.598 0.979
C -0.300 -0.270 0.372
C 0.678 -1.248 -0.226
O 1.653 -0.965 -0.874
N 0.296 -2.614 -0.003
C 1.238 -3.396 0.341
O -2.650 -2.644 -0.099
H -1.271 3.991 -0.686
H 0.460 3.812 -0.412
H -0.225 3.508 -2.005
H -1.486 1.498 -1.091
H 2.175 1.017 0.678
H 1.143 1.422 2.045
H 1.535 2.650 0.846
H -1.273 -0.478 -0.078
H -0.408 -0.536 1.430
H 1.024 -4.445 0.500
H 2.259 -3.044 0.477
H -1.706 -2.843 -0.132
H -3.049 -3.190 -0.776

Bond lengths, start to saddle to product (Å; atoms in order): N8-O10 1.41, 1.97, 2.95; C9-H22 1.09, 1.30, 3.03; O10-H22 2.63, 1.39, 0.97